Calculated reactions, lowest barriers found (electronic energies, gas phase; relative to separate molecules; closed-shell steps only)

**C=C(C)COC.O=CO**
1. COCC(C)(C)OC=O; barrier 31.5 ± 0.4 kcal/mol   energy change -17.1 ± 0.4 kcal/mol  (addition)
2. CO/C=C(/C)CC(O)O; barrier 38.6 ± 0.4 kcal/mol   energy change -5.4 ± 0.4 kcal/mol  (addition)
3. C=C(COC)CC(O)O; barrier 39.4 ± 0.4 kcal/mol   energy change -1.9 ± 0.4 kcal/mol  (addition)
4. COCC(C)COC=O; barrier 40.0 ± 0.4 kcal/mol   energy change -14.9 ± 0.4 kcal/mol  (addition)

---

**C=C(C)c1ccc(N)cc1**
1. C=C(C)C1=CCC(=N)C=C1; barrier 80.8 ± 0.7 kcal/mol   energy change 26.4 ± 0.7 kcal/mol  (hydrogen shift)

---

**CO/C=C/C=C\CCO**
1. COC/C=C\C=C\CO; barrier 42.1 ± 0.4 kcal/mol   energy change 6.7 ± 0.4 kcal/mol  ([1,5] hydrogen shift)
2. COC1CC=CCCO1; barrier 58.5 ± 0.4 kcal/mol   energy change -10.4 ± 0.4 kcal/mol
3. COC1C=CCCCO1; barrier 59.9 ± 0.4 kcal/mol   energy change -9.0 ± 0.4 kcal/mol
4. C=C/C=C\C(CO)OC; barrier 65.8 ± 0.4 kcal/mol   energy change 4.9 ± 0.4 kcal/mol  ([1,5] shift of a group)
5. COC/C=C\CCC=O; barrier 69.3 ± 0.4 kcal/mol   energy change -2.8 ± 0.4 kcal/mol
6. CO/C=C/CC1CCO1; barrier 76.4 ± 0.4 kcal/mol   energy change 11.3 ± 0.4 kcal/mol
7. CO[C@@H]1CC=CC[C@H]1O; barrier 99.3 ± 0.4 kcal/mol   energy change -20.3 ± 0.4 kcal/mol

---

**C=CC=C.C=CO**
1. OC1CC=CCC1; barrier 25.3 ± 0.3 kcal/mol   energy change -41.7 ± 0.3 kcal/mol  ([4+2] cycloaddition)
2. C=CC(C)CC=O; barrier 28.9 ± 0.3 kcal/mol   energy change -29.4 ± 0.3 kcal/mol  (addition)
3. C=CCCCC=O; barrier 29.8 ± 0.3 kcal/mol   energy change -29.1 ± 0.3 kcal/mol  (addition)
4. C=C=CCC(C)O; barrier 50.8 ± 0.3 kcal/mol   energy change -11.2 ± 0.3 kcal/mol  (addition)
5. C=COC/C=C\C; barrier 52.6 ± 0.3 kcal/mol   energy change -12.3 ± 0.3 kcal/mol  (addition)